[1,5] hydrogen shift: 15 computed examples (gas phase, no zero-point energy; closed-shell steps only; from a machine-learned potential, ±0.6 kcal/mol)

(barrier, reaction energy; kcal/mol)
C/N=C1\C(=O)C[Si@@H](Cl)C[C@@H]1Br>>C=NC1=C(O)C[Si@@H](Cl)C[C@@H]1Br  36  1
Cc1cnc(C(=O)F)[nH]1>>CC1=NC(C(=O)F)N=C1  57  21
OCCC1=C[CH+]C=CC1CO>>OCCC1=CCC=CC1C=[OH+]  43  10
CCC/C(=C\C#N)CC>>CC/C=C(\C=C=N)CC  70  26
CC#C/C(=N\C=O)C(C)(C)C>>CC=C=C(N=C=O)C(C)(C)C  42  -12
C=CC1=C(CP)CC1>>C/C=C1\CC=C1CP  80  2
C=C/C=C(\N)C(N)OC>>C/C=C\C(=N)C(N)OC  33  2
O=C=C(Cl)/N=C1\CCO1>>O=C/C(Cl)=N\C1=CCO1  44  7
COP(=O)([O-])OCS>>COP(=O)(O)OC[S-]  4  1
C/N=N/C1=C(Cl)CC1Cl>>CN/N=C1/C(Cl)=CC1Cl  77  1
F[B-](F)(F)[OH+]Cc1ccco1>>F[B-](F)(F)[OH+]/C=C1/C=CCO1  88  15
NCCC#C/C=C\P>>NCCC=C=CC=P  34  0
CC1=CC(S)C(F)=C1Cl>>CC1=C(Cl)C(F)=C(S)C1  32  -4
C/C=N\C(F)=C=O>>C=C/N=C(\F)C=O  54  -18
CC1C(O)=C(F)C(=S)N1C#N>>CC1C(=O)C(F)=C(S)N1C#N  82  5